Computed barriers and reaction energies (gas phase, electronic energies; reactants and products apart; closed-shell steps only; machine-learned potential)

reactant: C=C1[Si@H](C)[C@H:1]2[CH2:2][O:3][C@@:4]12Cl
product: C=C([SiH](C)[CH:1]=[CH2:2])[C:4](Cl)=[O:3]
bonds: broken C1–C4, C2–O3
barrier: 45.0 ± 0.6 kcal/mol
reaction energy: -30.6 ± 0.6 kcal/mol

reactant: C=C1[Si@H:1](C)[C@H:2]2C[O:3][C@@:4]12Cl
product: C=C1[SiH:1](C)[O:3]C[CH:2]=[C:4]1Cl
bonds: broken Si1–C2, O3–C4; formed Si1–O3
barrier: 52.4 ± 0.7 kcal/mol
reaction energy: -55.2 ± 0.6 kcal/mol

* * *

reactant: CC(C)/C(=[CH:1]\P)[CH2:2][CH2:3][NH2:4]
product: CC(C)C([CH2:1]P)=[CH2:2].[CH2:3]=[NH:4]
bonds: broken C2–C3, N4–H5; formed C1–H5
barrier: 52.0 ± 0.7 kcal/mol
reaction energy: 21.8 ± 0.6 kcal/mol

* * *

reactant: C=C1CO[SiH:1]([S:2][CH2:3][Cl:4])C1=O
product: C=C1CO[SiH:1]([Cl:4])C1=O.[S:2]=[CH2:3]
bonds: broken Si1–S2, C3–Cl4; formed Si1–Cl4
barrier: 37.7 ± 0.7 kcal/mol
reaction energy: 11.2 ± 0.7 kcal/mol

reactant: O=[C:3]1C(=[CH2:1])CO[SiH:2]1SCCl
product: O=[C:3]=C(CO/[Si-:2]=[S+]\CCl)[CH3:1]
bonds: broken Si2–C3, Si2–H4; formed C1–H4
barrier: 57.1 ± 0.7 kcal/mol
reaction energy: 18.5 ± 0.7 kcal/mol

* * *

reactant: CC[C:1]1([F:2])C(=O)C(=S)C[NH:3]1
product: CC[C:1]1=[N:3]CC(=S)C1=O.[FH:2]
bonds: broken C1–F2, N3–H4; formed F2–H4
barrier: 40.8 ± 0.7 kcal/mol
reaction energy: 7.6 ± 0.7 kcal/mol

reactant: F[C:3]1([CH2:2][CH3:1])NCC(=S)C1=[O:4]
product: F[C:3]1=C([OH:4])C(=S)CN1.[CH2:1]=[CH2:2]
bonds: broken C1–H5, C2–C3; formed O4–H5
barrier: 60.3 ± 0.7 kcal/mol
reaction energy: 25.9 ± 0.7 kcal/mol

reactant: CCC1(F)N[CH2:1]C(=[S:2])C1=O
product: CCC1(F)N[CH:1]=C([SH:2])C1=O
bonds: broken C1–H3; formed S2–H3
barrier: 66.7 ± 0.7 kcal/mol
reaction energy: -9.3 ± 0.7 kcal/mol

reactant: CCC1(F)C(=O)[C:2](=[S:3])C[NH:1]1
product: CC[C@@]1(F)C(=O)[C@:2]2([SH:3])C[N:1]12
bonds: broken N1–H4; formed N1–C2, S3–H4
barrier: 68.8 ± 0.7 kcal/mol
reaction energy: 27.9 ± 0.7 kcal/mol

reactant: CCC1(F)C(=O)[C:3](=S)[CH2:2][NH:1]1
product: CCC(F)(C(=O)[CH:3]=S)[N:1]=[CH2:2]
bonds: broken N1–H4, C2–C3; formed C3–H4
barrier: 77.0 ± 2.1 kcal/mol
reaction energy: 21.0 ± 0.7 kcal/mol

reactant: C[CH2:1][C:2]1(F)C(=O)C(=S)C[NH:3]1
product: C[CH3:1].O=C1C(=S)C[N:3]=[C:2]1F
bonds: broken C1–C2, N3–H4; formed C1–H4
barrier: 110.3 ± 0.7 kcal/mol
reaction energy: 21.1 ± 0.7 kcal/mol

* * *

reactant: C/C(O)=C/C=[C:1]=C[OH:2]
product: C/C(O)=C/C=[CH:1]\C=[O:2]
bonds: broken O2–H3; formed C1–H3
barrier: 50.1 ± 0.3 kcal/mol
reaction energy: -21.5 ± 0.3 kcal/mol

reactant: C/[C:1](O)=[CH:2]/C=[C:3]=C[OH:4]
product: C[C@H:1](O)[C@H:2]1C=[C:3]1C=[O:4]
bonds: broken O4–H5; formed C1–H5, C2–C3
barrier: 58.8 ± 0.3 kcal/mol
reaction energy: 19.9 ± 0.3 kcal/mol

reactant: OC=[C:2]=C/C=C(\O)[CH3:1]
product: O/C=[CH:2]/C=C\C(O)=[CH2:1]
bonds: broken C1–H3; formed C2–H3
barrier: 63.8 ± 0.3 kcal/mol
reaction energy: -12.0 ± 0.3 kcal/mol

reactant: O/C([CH3:1])=[CH:2]\C=[C:3]=[CH:4]O
product: OC(=[CH2:1])[CH:2]1C=[C:3]1[CH2:4]O
bonds: broken C1–H5; formed C2–C3, C4–H5
barrier: 72.4 ± 0.3 kcal/mol
reaction energy: 26.9 ± 0.3 kcal/mol

* * *

reactant: COC(Br)S[SH:1].C[C:2]1=[CH:3]P1
product: CO[C@@H](Br)S[S:1][C@@:2]1(C)P[CH2:3]1
bonds: broken S1–H4; formed S1–C2, H4–C3
barrier: 31.5 ± 0.7 kcal/mol
reaction energy: -40.5 ± 0.7 kcal/mol

reactant: COC(Br)S[SH:1].C[C:2]1=[CH:3]P1
product: CO[C@H](Br)S[S:1][C@H:3]1P[C@@H:2]1C
bonds: broken S1–H4; formed S1–C3, H4–C2
barrier: 57.2 ± 0.7 kcal/mol
reaction energy: -39.5 ± 0.7 kcal/mol

reactant: C[C:3]1=[CH:4]P1.SSC(Br)[O:2][CH3:1]
product: C[C:3]1([CH3:1])P[C@@H:4]1[O:2][C@@H](Br)SS
bonds: broken C1–O2; formed C1–C3, O2–C4
barrier: 79.0 ± 0.7 kcal/mol
reaction energy: -37.6 ± 0.7 kcal/mol

* * *

reactant: C1ON(C[CH:2]=[CH2:3])C[CH2:1]1
product: C1ON2C[C@@H:1]1[C@@H:2]([CH3:3])C2
bonds: broken C1–H4; formed C1–C2, C3–H4
barrier: 93.1 ± 0.7 kcal/mol
reaction energy: -13.9 ± 0.6 kcal/mol

* * *

reactant: C[C@H](CN)CC[C@H](/[CH:2]=[CH:1]/C)[SH:3]
product: C[C@H](CN)CC[C@@H]1[C@@H:2]([CH2:1]C)[S:3]1
bonds: broken S3–H4; formed C1–H4, C2–S3
barrier: 56.6 ± 0.8 kcal/mol
reaction energy: -5.0 ± 0.8 kcal/mol

reactant: C[C@H](CN)[CH2:4][CH2:3][C@@H:2](S)/C=[CH:1]/C
product: CC(CN)[CH:4]=[CH2:3].C[CH2:1]/C=[CH:2]/S
bonds: broken C2–C3, C4–H5; formed C1–H5
barrier: 61.6 ± 0.8 kcal/mol
reaction energy: 24.0 ± 0.8 kcal/mol

reactant: C/C=[CH:1]/[C@H:2](S)[CH2:3]C[C@H](C)CN
product: CC(CN)C[CH3:3].CC=[C:1]=[CH:2]S
bonds: broken C1–H4, C2–C3; formed C3–H4
barrier: 132.0 ± 0.8 kcal/mol
reaction energy: 35.5 ± 0.8 kcal/mol